[1,3] hydrogen shift, calculated barrier and reaction energy (gas phase, electronic energies; closed-shell steps only; machine-learned potential, ±3 kJ/mol)

barrier, reaction energy in kJ/mol
C/C(N)=C(/C=O)CON | CC(=N)C(C=O)CON | 266 | 49
N#Cc1ccc(CC(=N)[O-])cc1 | N#Cc1ccc(/C=C(\N)[O-])cc1 | 170 | -21
CC(=O)C[SiH2]CO | C=C(O)C[SiH2]CO | 295 | 55
O=C1CCC(=S)OC1 | OC1=COC(=S)CC1 | 296 | 40
NC(S)(CCl)C(=S)CC=O | [NH3+]C([S-])(CCl)C(=S)CC=O | 112 | 35
CC1=NN(C)CN1C | C=C1NN(C)CN1C | 314 | 64
CC[C@@H](C=N)[C@@H](C)Cl | CC/C(=C/N)C(C)Cl | 395 | 0
C=C(C)O[C@@H](C)[C@H](N)C(C)=O | C=C(C)OC(C)/C(N)=C(/C)O | 300 | 41
[BH3-]OC(=[OH+])C#C | BOC(O)C#C | 88 | -86
O=C1CC=C(F)C1=O | O=C1C(O)=CC=C1F | 335 | 43
CCN/C=C(\C)N | [CH2-]/C([NH3+])=C\NCC | 310 | 269
CCC(O)(S)CCC=O | CCC(O)(S)C/C=C/O | 301 | 38
CC1(O)C=NN=C1CO | CC1(O)C=NN/C1=C/O | 307 | 0
C=CCC(N)NC(C)=S | C=CCC([NH3+])/N=C(/C)[S-] | 170 | 80
C/N=C\C(N)CO | C/N=C\C([NH3+])[CH-]O | 321 | 309